Calculated relative energies of isomers, eV (gas phase, electronic energies; best shapes found; machine-learned potential)

| isomer | energy |
|---|---|
| CC[C@H]1[SiH2]P(N)S[C@H]1C | 0.00 |
| CC[C@H](C(C)=S)[Si@@H](N)P | 0.32 ± 0.03 |
| CCC([SiH2]PN)C(C)=S | 1.23 ± 0.03 |
| C=C(S)C(CC)[SiH2]PN | 1.51 ± 0.03 |

| isomer | energy |
|---|---|
| C=CC(=C)C(=C)CC | 0.00 |
| C=CC1=C(CC)CC1 | 0.14 ± 0.01 |
| C=C(CC)C1=CCC1 | 0.21 ± 0.01 |

| isomer | energy |
|---|---|
| CC(S)OC(=N)CCN | 0.00 |
| C[C@H]1O[C@@H](CCN)NS1 | 0.37 ± 0.03 |
| CC(O/C=C/CN)SN | 1.14 ± 0.03 |

| isomer | energy |
|---|---|
| CC1C=CC(=O)CO1 | 0.00 |
| CC1=CC=C(O)CO1 | 0.23 ± 0.01 |
| C/C=C/CC(=O)C=O | 0.34 ± 0.01 |
| O=C1CO[C@@H]2C[C@H]1C2 | 0.54 ± 0.01 |
| OC1=C[C@H]2C[C@H]2OC1 | 1.02 ± 0.01 |
| CC1C=C=C(O)CO1 | 2.18 ± 0.01 |

| isomer | energy |
|---|---|
| C[C@H]1C=NN[C@@H]1CC(F)(F)F | 0.00 |
| C[C@H]1C=NN[C@@H](C(F)(F)F)C1 | 0.06 ± 0.03 |
| FC(F)(F)CCC1C=NNC1 | 0.08 ± 0.03 |
| CC(C=[N+]=[N-])CCC(F)(F)F | 0.68 ± 0.03 |
| C/C(=C/N=N)CCC(F)(F)F | 0.73 ± 0.03 |
| CC(CCC(F)(F)F)C1N=N1 | 1.01 ± 0.03 |

| isomer | energy |
|---|---|
| CC(CCS)OS(C)(=O)=O | 0.00 |
| CC(CCSO)OS(C)=O | 1.13 ± 0.03 |
| C=S(=O)(O)OC(C)CCS | 2.12 ± 0.03 |